Addition: 6 computed examples (gas phase, electronic energies; relative to separate molecules; closed-shell steps only; machine-learned potential, ±0.8 kcal/mol)

(barrier, reaction energy; kcal/mol)
C[Si](C)(S)CN.F[C]C1=CC1>>C[Si@](S)(CN)C[C@H](F)C1=CC1  11.2  -76.7
C=C1OOC1=C=C=O.SC1=CSC1>>C=C1OO/C1=C/C(=O)C1SCC1=S  13.1  -40.9
C1=C(C2=NC2)N1.N=C1CC=CP1>>N=C1CC[C@H]([C@]2(C3=NC3)C=N2)P1  14.3  -58.0
C=C1CC1(O)Br.SC1=CCC=N1>>O[C@]1(Br)C[C@H]1C[C@@H]1CC=NC1=S  18.7  -43.2
C=C1C=CC1=O.CC(=O)SO>>C=C1C=CC1(O)OSC(C)=O  30.9  -5.0
C1C[C@H]2N[C@H]2O1.CCOC(=N)Br>>CCO[C@@](N)(Br)[C@@]12N[C@@H]1CCO2  77.1  -15.6